Calculated barriers (electronic energies, gas phase; closed-shell steps only)

ClC1=C=CCCS1

| product | barrier (kcal/mol) | kind |
|---|---|---|
| C#CC(=S)Cl.C=C | 43 ± 1 | retro-[4+2] cycloaddition |
| C=CC#CCl.C=S | 45 ± 1 | retro-[4+2] cycloaddition |
| ClC1=CCCS[C]1 | 58 ± 1 | [1,2] shift of a group |
| ClC1C#CSCC1 | 63 ± 1 | [1,3] shift of a group |
| Cl[S+]1C#C[CH-]CC1 | 64 ± 1 | [1,2] shift of a group |
| S=C(Cl)C1=CCC1 | 67 ± 2 | [1,3] shift of a group |

CC1(C#N)C(=S)CC=C1O

| product | barrier (kcal/mol) | kind |
|---|---|---|
| C[C@]1(C#N)C(O)=C[C@@H]2S[C@@H]21 | 46 ± 1 |  |
| C[C@]1(C#N)C(=[OH+])C=C[C@@H]1[S-] | 47 ± 1 | [1,2] hydrogen shift |
| CC(=C=N)C(=S)CC=C=O | 51 ± 1 |  |
| C[C@]1(C#N)C(=O)[C@@H]2C[C@@]21S | 57 ± 1 |  |
| C#N.CC1=C(O)C=CC1=S | 59 ± 1 | loss of hydrogen cyanide |
| CC1(C#N)C(=O)CCC1=S | 67 ± 1 | [1,3] hydrogen shift |
| CC(C#N)C(=S)CC=C=O | 91 ± 1 |  |

C=CB(/N=N/C)ON=S

| product | barrier (kcal/mol) | kind |
|---|---|---|
| C=CB(NN=C)ON=S | 60 ± 1 | [1,3] hydrogen shift |
| C/N=N/B=CCSN=O | 60 ± 1 | [3,3] sigmatropic shift |

NC1(Cl)BNCCCC1

| product | barrier (kcal/mol) | kind |
|---|---|---|
| Cl.N=C1BNCCCC1 | 21 ± 1 | loss of hydrogen chloride |
| [NH2+]=C1CCCCN[BH-]1Cl | 36 ± 1 | [1,2] shift of a group |
| BNCCCCC(=N)Cl | 74 ± 1 |  |
| C=CCCC(N)(Cl)BN | 91 ± 1 |  |
| B=NCCCCC(N)Cl | 91 ± 1 |  |